Computed reactions, easiest found (gas phase, no zero-point energy; relative to the pair in contact; products in contact; closed-shell steps only; from a machine-learned potential, ±0.6 kcal/mol)

reaction, barrier, reaction energy (kcal/mol)
CSCN=C=O.[CH2-]C#N >> CC#N.CS/C=N\[C-]=O  12.5  4.4
CSCN=C=O.[CH2-]C#N >> CSC/N=C(\[O-])CC#N  14.5  -32.7
CSCN=C=O.[CH2-]C#N >> CC#N.[O-]C1=NCSC1  19.5  -35.7
CSCN=C=O.[CH2-]C#N >> CSCCC#N.N#C[O-]  26.4  -41.4
CSCN=C=O.[CH2-]C#N >> C[S-].N#CCCN=C=O  28.8  -22.9
C=C[O-].CC(=O)OCN=C=O >> C=C([O-])OCN=C=O.C=CO  10.3  6.5
C=C[O-].CC(=O)OCN=C=O >> C=COCN=C=O.CC(=O)[O-]  23.1  -13.3
O=C=NCCCO.[Br-] >> N#C[O-].OCCCBr  26.6  7.7
O=C=NCCCO.[Br-] >> Br.C=CCO.N#C[O-]  43.9  28.4
C[Si](C)(C)CN=C=O.[OH-] >> C[Si](C)(C)/C=N\[C-]=O.O  4.4  -1.4
C[S-].O=C=NCO >> C=O.CS.N#C[O-]  10.2  4.7
CC#[O+].CC(=O)CCN=C=O >> CC(=O)C/C=N\[C]OC(C)=[OH+]  73.5  26.6